Computed reactions, easiest found (gas phase, no zero-point energy; products apart; closed-shell steps only; machine-learned potential)

Reactant: N=CC#CSN
Product: N=C/C=[C-]/[S+]=N
Barrier: 279 ± 2 kJ/mol
Reaction energy: 89 ± 2 kJ/mol

Reactant: N=CC#CSN
Product: C#CC=N.N=S
Barrier: 382 ± 9 kJ/mol
Reaction energy: 176 ± 9 kJ/mol

Reactant: N=CC#CSN
Product: C#CSN.C#N
Barrier: 385 ± 2 kJ/mol
Reaction energy: 58 ± 2 kJ/mol